COCC=O with 8 partners: lowest calculated barriers found (electronic energies, gas phase; relative to separate molecules)

barrier and reaction energy in kJ/mol
hydrogen fluoride → COCC(O)F   138 ± 2   -57 ± 2
methanethiol → COCC(O)SC   145 ± 2   -72 ± 2
performic acid → COCC(O)OOC=O   154 ± 2   -65 ± 2
methanol → COCC(O)OC   123 ± 1   -71 ± 1
hydroxyborane → BOC(O)COC   77 ± 2   -53 ± 2
aniline → COC[C@H](O)[C@H]1C=CC=CC1=N   155 ± 4   37 ± 4
water → COCC(O)O   143 ± 1   -54 ± 1
phosphaethene → CO/C=C\OPC   103 ± 2   -112 ± 2